Isomers, calculated energies in kcal/mol (electronic energies, gas phase; best shapes found; ±0.7 kcal/mol)

C#CCSCCCl  0.0
ClCCSC1=CC1  14.3
C=C[C]SCCCl  27.8

---

C#CCCC(=O)Cc1ccncc1  0.0
C#CC/C=C(\O)Cc1ccncc1  8.7
OC1(Cc2ccncc2)C=C=CC1  41.7